Lowest calculated barriers found (electronic energies, gas phase; products apart; ±0.6 kcal/mol)

reaction, barrier, reaction energy (kcal/mol)
CC1=CNC(=O)CC1=O>>CC1=CN=C(O)CC1=O,44.9,10.7
CC1=CNC(=O)CC1=O>>CC1C=[NH+]C(=O)C=C1[O-],62.7,30.9
CC1=CNC(=O)CC1=O>>Cc1c[nH]c(O)cc1=O,62.9,4.6
CC1=CNC(=O)CC1=O>>CC1=C[NH2+]C(=O)C=C1[O-],69.3,36.0
CC1=CNC(=O)CC1=O>>C=C=O.CC(=C=O)C=N,71.3,63.1
CC1=CNC(=O)CC1=O>>C=C(O)/C(C)=C\N=C=O,88.8,27.7